Lowest calculated barriers found (electronic energies, gas phase; products apart; from a machine-learned potential)

Start: CCC1(Cl)CNCS1
1. C=NCC(=S)CC.Cl; activation energy 32.1 ± 0.6 kcal/mol, ΔE 32.1 ± 0.6 kcal/mol
2. CCC1=CNCS1.Cl; activation energy 46.9 ± 0.6 kcal/mol, ΔE 17.3 ± 0.6 kcal/mol
3. C=NCC(S)(Cl)CC; activation energy 48.7 ± 0.6 kcal/mol, ΔE 17.0 ± 0.6 kcal/mol
4. CC1(CCl)CNCS1; activation energy 67.2 ± 0.6 kcal/mol, ΔE -0.3 ± 0.6 kcal/mol
Start: C=C=CC(=C=CO)C(=C)NS
1. C=CC1C(C=O)=C1C(=C)NS; activation energy 46.1 ± 0.8 kcal/mol, ΔE -7.7 ± 0.8 kcal/mol
Start: CCC1(S)OCN(C)O1
1. CCC(=S)OCN(C)O; activation energy 32.8 ± 0.6 kcal/mol, ΔE -1.5 ± 0.6 kcal/mol
2. CCC(=S)ON(C)CO; activation energy 39.5 ± 0.6 kcal/mol, ΔE -0.3 ± 0.7 kcal/mol
3. C/C=C1\OCN(C)O1.S; activation energy 45.2 ± 0.6 kcal/mol, ΔE 18.8 ± 0.6 kcal/mol
Start: CC#CC(O)(F)C(C)C
1. CC#CC(=O)C(C)C.F; activation energy 41.0 ± 0.6 kcal/mol, ΔE 7.4 ± 0.6 kcal/mol
2. CC#CC(O)=C(C)C.F; activation energy 56.0 ± 0.6 kcal/mol, ΔE 13.7 ± 0.6 kcal/mol
3. C=C=C=C(O)C(C)C.F; activation energy 61.2 ± 0.6 kcal/mol, ΔE 25.3 ± 0.6 kcal/mol
4. C=CC.CC=C=C(O)F; activation energy 68.5 ± 0.6 kcal/mol, ΔE 36.8 ± 0.6 kcal/mol
5. C=C=C=C(F)C(C)C.O; activation energy 75.3 ± 0.6 kcal/mol, ΔE 30.6 ± 0.6 kcal/mol
6. C#CC.CC(C)C(=O)F; activation energy 75.8 ± 0.6 kcal/mol, ΔE 4.7 ± 0.6 kcal/mol
7. CC#CC(=O)F.CCC; activation energy 90.3 ± 0.6 kcal/mol, ΔE 9.1 ± 0.6 kcal/mol
Start: C[C@H]1CC[C@@H](O)C1=C=N
1. CC(C#CN)CCC=O; activation energy 43.6 ± 0.6 kcal/mol, ΔE 18.7 ± 0.6 kcal/mol
2. CC1CCC=C1C#N.O; activation energy 46.5 ± 0.6 kcal/mol, ΔE -15.8 ± 0.6 kcal/mol
3. CC(C=C=N)CCC=O; activation energy 63.3 ± 0.6 kcal/mol, ΔE 8.7 ± 0.6 kcal/mol
4. C[C@H]1CC[C@@H](O)[C@@H]1C#N; activation energy 64.7 ± 0.6 kcal/mol, ΔE -25.8 ± 0.6 kcal/mol
5. C=CCCC(O)C#CN; activation energy 65.9 ± 0.7 kcal/mol, ΔE 31.8 ± 0.6 kcal/mol
6. C.N#CC1=CCCC1O; activation energy 84.0 ± 2.1 kcal/mol, ΔE -6.9 ± 0.6 kcal/mol
Start: N=C=CC1NC=C1C=N
1. N=C=CC=C(C=N)C=N; activation energy 21.1 ± 0.6 kcal/mol, ΔE -23.1 ± 0.6 kcal/mol
2. N=Cc1ccc(=N)[nH]c1; activation energy 39.7 ± 0.6 kcal/mol, ΔE -66.0 ± 0.6 kcal/mol
3. N=C[C@H]1[C@H]2N=C[C@@]12C=N; activation energy 58.3 ± 0.6 kcal/mol, ΔE 10.1 ± 0.6 kcal/mol
4. [NH+]#CC1=CNC1/C=C/[NH-]; activation energy 63.2 ± 2.1 kcal/mol, ΔE 50.1 ± 2.1 kcal/mol
Start: CC(=S)C(N)C/C=C/N
1. C=C1S[C@H](CN)C[C@@H]1N; activation energy 44.3 ± 0.7 kcal/mol, ΔE -12.2 ± 0.6 kcal/mol
2. CC1(S)[C@H](N)C=C[C@H]1N; activation energy 44.5 ± 2.1 kcal/mol, ΔE -9.6 ± 0.7 kcal/mol
3. C[C@H]1S[C@H](N)C=C[C@H]1N; activation energy 47.6 ± 0.6 kcal/mol, ΔE -13.2 ± 0.6 kcal/mol
4. CC(=S)[C@H]1CC[C@@H](N)N1; activation energy 64.5 ± 0.7 kcal/mol, ΔE -11.6 ± 0.6 kcal/mol
5. CC(=S)/C=C/C=C/N.N; activation energy 68.1 ± 0.6 kcal/mol, ΔE 4.7 ± 0.6 kcal/mol
6. CC(=S)C(N)CCC=N; activation energy 68.2 ± 0.6 kcal/mol, ΔE -3.1 ± 0.6 kcal/mol
7. CC=S.N=CC/C=C/N; activation energy 71.4 ± 2.1 kcal/mol, ΔE 22.5 ± 0.6 kcal/mol
Start: CC(=O)C([SiH3])C=[OH+]
1. CC(/C=C/O)=[O+]/[SiH3]; activation energy 17.8 ± 0.5 kcal/mol, ΔE -17.9 ± 0.5 kcal/mol
2. CC(=O)/C=C/[OH+][SiH3]; activation energy 42.4 ± 0.5 kcal/mol, ΔE 13.4 ± 0.5 kcal/mol
3. C/C(CC=O)=[O+]/[SiH3]; activation energy 72.4 ± 0.5 kcal/mol, ΔE -11.9 ± 0.5 kcal/mol